Calculated reactions (gas phase, no zero-point energy; closed-shell steps only; machine-learned potential, ±0.03 eV)

Reactant: CN1CCCC=C1C(O)F
Product: CN1CCCC[C@@]12O[C@@H]2F
Barrier: 1.73 eV

Reactant: CN1CCCC=C1C(O)F
Product: CN1CCCC=C1C=O.F
Barrier: 1.77 eV

Reactant: CN1CCCC=C1C(O)F
Product: C=C.C=C/C(=N/C)C(O)F
Barrier: 2.80 eV

Reactant: CN1CCCC=C1C(O)F
Product: CN1CCC=C/C1=C\O.F
Barrier: 3.31 eV

Reactant: CN1CCCC=C1C(O)F
Product: C=CCC/C(=N/C)C(O)F
Barrier: 3.63 eV

---

Reactant: CNS[C@@H](O)[C@@H](C)N
Product: C/C(N)=C/O.CNS
Barrier: 2.39 eV

Reactant: CNS[C@@H](O)[C@@H](C)N
Product: CC(N)C(O)=S.CN
Barrier: 2.62 eV

Reactant: CNS[C@@H](O)[C@@H](C)N
Product: C=CC(O)SNC.N
Barrier: 3.09 eV

Reactant: CNS[C@@H](O)[C@@H](C)N
Product: [CH2-][C@@H]([NH3+])[C@H](O)SNC
Barrier: 3.18 eV

Reactant: CNS[C@@H](O)[C@@H](C)N
Product: CCN.CNSC=O
Barrier: 4.21 eV

---

Reactant: CC/N=C(/C=S)NOC
Product: C=O.CCNC(=N)C=S
Barrier: 1.70 eV

Reactant: CC/N=C(/C=S)NOC
Product: CCNC(=C=S)NOC
Barrier: 2.35 eV

Reactant: CC/N=C(/C=S)NOC
Product: C.C=N/C(C=S)=N/OC
Barrier: 2.88 eV